Calculated start, saddle point and product (gas phase, no zero-point energy; machine-learned potential, ±0.3 kcal/mol)

COC(=O)OC(C)O → C=CO.COC(=O)O

Start (Å)
C 1.225 2.635 -0.831
O 0.222 1.658 -1.120
C 0.198 0.647 -0.249
O 0.919 0.536 0.703
O -0.766 -0.192 -0.648
C -1.075 -1.334 0.181
C 0.097 -2.248 0.426
O -1.604 -0.935 1.401
H 1.112 3.397 -1.593
H 2.214 2.188 -0.880
H 1.070 3.056 0.159
H -1.829 -1.830 -0.430
H 0.589 -2.477 -0.517
H -0.274 -3.173 0.861
H 0.803 -1.785 1.105
H -2.447 -0.506 1.242

Saddle point (Å), 39.5 kcal/mol above the start
C 1.651 2.188 -1.409
O 0.299 1.738 -1.334
C 0.089 0.629 -0.601
O 1.089 0.081 -0.052
O -1.094 0.243 -0.530
C -1.390 -1.515 0.761
C -0.122 -1.911 1.201
O -2.185 -0.861 1.567
H 1.617 3.111 -1.978
H 2.273 1.455 -1.917
H 2.055 2.370 -0.416
H -1.791 -1.846 -0.185
H 0.530 -1.004 0.631
H 0.245 -2.829 0.757
H 0.056 -1.790 2.262
H -2.871 -0.421 1.050

Product (Å), 12.3 kcal/mol from the start
C 1.388 2.429 -1.420
O 0.004 2.051 -1.387
C -0.336 0.960 -0.717
O 0.709 0.343 -0.164
O -1.484 0.598 -0.646
C -1.051 -1.996 0.923
C 0.040 -2.541 1.463
O -1.784 -1.054 1.569
H 1.415 3.340 -2.005
H 1.983 1.655 -1.895
H 1.756 2.612 -0.415
H -1.407 -2.284 -0.059
H 0.397 -0.460 0.288
H 0.559 -3.327 0.938
H 0.384 -2.243 2.443
H -2.117 -0.447 0.894

Bond lengths, start to saddle to product (Å; atoms in order): O5–C6 1.44, 2.20, 3.06; C7–H13 1.09, 1.25, 2.42; O4–H13 3.27, 1.40, 0.97